Isomers, calculated energies in kcal/mol (electronic energies, gas phase; best shapes found)

isomer,energy
C=C(Cl)C(C)(C)N,0.0
CC1(C)NC1(C)Cl,7.8 ± 0.5
C[C@@]1(Cl)C[C@]1(C)N,8.2 ± 0.5

---

isomer,energy
C/C=C1/CCC(C)C1,0.0
CCC1(C)C=CCC1,0.7 ± 0.3
CCC1(C)CC=CC1,0.8 ± 0.3
CC[C@@]12CC[C@@H](C1)C2,10.8 ± 0.3
C=CCCC(=C)CC,19.3 ± 0.3

---

isomer,energy
C=C1S[C@H]2C[C@@H]1NP2OC,0.0
COP1[C@@H]2C[C@@H]3N1[C@]3(C)S2,10.0 ± 0.7
COP1C=CC(C(C)=S)N1,11.7 ± 0.7
C=C1SCCC1/N=P/OC,12.2 ± 0.7
C=C1SCCC1/N=P\OC,13.1 ± 0.7
C=CSC1C=CNP1OC,18.3 ± 0.7

---

isomer,energy
C=C1C=CN(C)N1,0.0
CN/C=C\C1=NC1,6.3 ± 0.5
C=N/C=C\C1CN1,9.1 ± 0.5
C/N=C/C=C1/CN1,15.7 ± 0.5
CN/C=C\C1=CN1,41.9 ± 0.5